Ring opening: 10 computed examples (electronic energies, gas phase; machine-learned potential)

(barrier; kJ/mol)
C=C1NCC(C)C2=C1NO2 → C=C1NCC(C)C(=O)C1=N: 60 ± 9
C=C1[C@H](N)[C@H]1C=N → C=C(C=[NH2+])/C=C\[NH-]: 97 ± 9
CC1=C=C(C)NC=N1 → CC#C/C(C)=N\C=N: 104 ± 2
SC12CC=C1O[SiH2]O2 → C=CC1=C(S)O[SiH2]O1: 105 ± 2
C=NC1=CN[C@]1(F)[C@H](O)C=N → C=N/C(C=N)=C(\F)C(O)C=N: 125 ± 3
CC1=CCC2=C1C(C)C2 → C=C1CC=C(C)/C1=C\C: 129 ± 2
O=NC(=O)C#CC12CC1=C2F → C=C1C(F)=C1C#CC(=O)N=O: 138 ± 9
C/C(F)=C1/NS1 → CC(F)=C=[NH+][S-]: 157 ± 2
C[C@H]1N[C@@H]1C#CC(F)=S → C/C=[NH+]\C=C=C=C(F)[S-]: 170 ± 3
CC(=O)[C@]1(C#N)CN[C@@H]1C → C=[NH+]C(C)/C(C#N)=C(/C)[O-]: 170 ± 3